Easiest reactions found, calculated (electronic energies, gas phase; reactants and products apart; closed-shell steps only; from a machine-learned potential)

Reactions of O=C(O)c1ccc(CCl)cc1
→ ClCc1ccccc1.O=C=O: Ea = 74.6 ± 0.8 kcal/mol   ΔE -2.5 ± 0.8 kcal/mol

---

Reactions of C=CC=C(C)C
→ C=C(C)/C=C\C: Ea = 40.9 ± 0.3 kcal/mol   ΔE 3.3 ± 0.2 kcal/mol
→ CC1(C)C=CC1: Ea = 49.7 ± 0.2 kcal/mol   ΔE 12.1 ± 0.2 kcal/mol
→ CC1C=CCC1: Ea = 72.9 ± 0.2 kcal/mol   ΔE -10.9 ± 0.2 kcal/mol

---

Reactions of C/C=C(\OC)C(N)O
→ C/C=C(/C=O)OC.N: Ea = 43.0 ± 0.6 kcal/mol   ΔE 7.0 ± 0.6 kcal/mol
→ C/C=C(/C=N)OC.O: Ea = 54.2 ± 0.6 kcal/mol   ΔE 12.3 ± 0.6 kcal/mol
→ CC[C@@]1(OC)N[C@H]1O: Ea = 63.0 ± 0.6 kcal/mol   ΔE 10.4 ± 0.6 kcal/mol
→ C=C/C(=C/N)OC.O: Ea = 71.6 ± 0.6 kcal/mol   ΔE 10.7 ± 0.6 kcal/mol

---

Reactions of C=C1CCC1O.CNP1CCC1
→ CN(C[C@@H]1CC[C@@H]1O)P1CCC1: Ea = 54.2 ± 0.8 kcal/mol   ΔE -19.4 ± 0.8 kcal/mol